Computed reactions, easiest found (gas phase, no zero-point energy; products apart; machine-learned potential)

reaction, barrier, reaction energy (kJ/mol)
CCSC1(O)CN1 >> CCSC(=O)CN  153 ± 2  -128 ± 2
CCSC1(O)CN1 >> CCSC(=O)NC  198 ± 2  -165 ± 2
CCSC1(O)CN1 >> CCS.O=C1CN1  210 ± 2  77 ± 2
CCSC1(O)CN1 >> CCSC1=NC1.O  260 ± 2  66 ± 2
CCSC1(O)CN1 >> CCS.OC1=NC1  271 ± 2  110 ± 2
CCSC1(O)CN1 >> C=C.OC1(S)CN1  311 ± 2  113 ± 2
NC(=O)SC(N)F >> N=CF.NC(O)=S  93 ± 2  72 ± 2
NC(=O)SC(N)F >> N=CF.NC(=O)S  147 ± 2  68 ± 2
NC(=O)SC(N)F >> F.N=CSC(N)=O  166 ± 2  48 ± 2
NC(=O)SC(N)F >> N=C(O)SC(N)F  204 ± 2  71 ± 2
NC(=O)SC(N)F >> N=C=O.NC(F)S  226 ± 2  69 ± 2
NC(=O)SC(N)F >> N[C@@]1(O)N[C@H](F)S1  249 ± 2  90 ± 2
C=C1OC(C)=C=NC1C=O >> C=C1C=COC(C)(C#N)O1  36 ± 3  -227 ± 3
C=C1OC(C)=C=NC1C=O >> C=C1C=NC=C(C)O1.[C-]#[O+]  159 ± 3  -212 ± 3
O=C=CCC1(Br)CO1 >> O=C=CCC(=O)CBr  173 ± 2  -96 ± 2
O=C=CCC1(Br)CO1 >> O=C1CC(C(=O)Br)C1  177 ± 2  -137 ± 2
O=C=CCC1(Br)CO1 >> Br.O=C=C/C=C1\CO1  207 ± 2  117 ± 2
O=C=CCC1(Br)CO1 >> O=C=C/C=C(\Br)CO  269 ± 2  -58 ± 2
O=C=CCC1(Br)CO1 >> O=C=C/C=C(/Br)CO  278 ± 2  -44 ± 2
O=C=CCC1(Br)CO1 >> O=C1CC[C@@]2(Br)O[C@@H]12  307 ± 2  -87 ± 2
CPCC(O)(O)C(C)S >> CPCC(=O)C(C)S.O  185 ± 3  36 ± 3
CPCC(O)(O)C(C)S >> CPC/C(O)=C(\C)S.O  271 ± 3  63 ± 3
CPCC(O)(O)C(C)S >> CP/C=C(/O)C(C)S.O  309 ± 3  73 ± 3
CPCC(O)(O)C(C)S >> CC(S)C(=O)O.CPC  342 ± 3  5 ± 3
CPCC(O)(O)C(C)S >> CCS.CPCC(=O)O  344 ± 3  4 ± 3
CPCC(O)(O)C(C)S >> CPC[C@@]1(O)S[C@@H]1C.O  387 ± 3  72 ± 3
O=C(F)N1CN1 >> C=[NH+]/N=C(\[O-])F  157 ± 2  -53 ± 2
O=C(F)N1CN1 >> C=[NH+]/N=C(/[O-])F  179 ± 2  -30 ± 2
O=C(F)N1CN1 >> FC1=NCNO1  221 ± 9  32 ± 2
O=C(F)N1CN1 >> FC12NCN1O2  289 ± 9  150 ± 2